Computed activation energies (gas phase, electronic energies; closed-shell steps only; machine-learned potential)

# COC(=O)C#CC(C)ON
* CC=C=CC(=O)OC.N=O, Ea = 45.4 ± 0.8 kcal/mol
* CC=C=C=C([O-])OC.[NH2+]=O, Ea = 49.3 ± 2.1 kcal/mol  (dissociation)

* * *

# CCC1(P)CN1
* CCC(=P)CN, Ea = 43.8 ± 0.4 kcal/mol
* CC/C(P)=N/C, Ea = 67.4 ± 0.4 kcal/mol
* CCC1(P)[CH-][NH2+]1, Ea = 68.9 ± 0.4 kcal/mol  ([1,2] hydrogen shift)